Calculated start, saddle point and product (electronic energies, gas phase; ±0.03 eV)

COC(C)C1=COCC1 → C/C=C1\CCOC1.C=O (loss of formaldehyde)

Reactant (Å):
C 0.905 -1.704 1.606
O 1.135 -0.317 1.500
C -0.029 0.411 1.120
C 0.326 1.875 1.280
C -0.464 0.077 -0.269
C -1.612 -0.489 -0.632
O -1.785 -0.678 -1.970
C -0.569 -0.224 -2.613
C 0.347 0.344 -1.513
H 0.116 -1.916 2.335
H 0.617 -2.141 0.647
H 1.834 -2.155 1.943
H -0.847 0.153 1.807
H 0.598 2.084 2.312
H 1.177 2.123 0.646
H -0.518 2.503 0.997
H -2.436 -0.816 -0.017
H -0.129 -1.081 -3.119
H -0.852 0.519 -3.355
H 0.538 1.409 -1.651
H 1.313 -0.159 -1.483

Transition state (Å), 2.11 eV above it:
C 0.442 -1.767 1.391
O 0.827 -0.594 1.768
C -0.375 0.921 1.001
C 0.548 2.049 1.302
C -0.547 0.382 -0.242
C -1.257 -0.823 -0.419
O -1.131 -1.332 -1.680
C -0.267 -0.445 -2.431
C 0.403 0.476 -1.412
H -0.173 -2.355 2.088
H -0.427 -1.605 0.441
H 1.155 -2.371 0.815
H -1.127 0.701 1.748
H 1.004 1.894 2.276
H 1.340 2.121 0.560
H 0.005 2.996 1.324
H -2.190 -1.074 0.071
H 0.427 -1.060 -2.995
H -0.900 0.114 -3.120
H 0.519 1.486 -1.796
H 1.388 0.103 -1.118

Product (Å), at 0.48 eV:
C 1.346 -1.474 1.450
O 2.339 -0.789 1.423
C -0.758 0.878 0.990
C 0.165 1.965 1.440
C -0.657 0.225 -0.167
C -1.532 -0.916 -0.621
O -0.719 -1.647 -1.529
C -0.013 -0.653 -2.267
C 0.399 0.401 -1.235
H 0.765 -1.608 2.376
H -1.840 -1.582 0.183
H 0.976 -2.000 0.558
H -1.554 0.596 1.673
H 0.792 1.619 2.264
H 0.826 2.288 0.639
H -0.393 2.830 1.797
H -2.427 -0.546 -1.138
H 0.823 -1.139 -2.763
H -0.676 -0.220 -3.023
H 0.415 1.407 -1.654
H 1.389 0.188 -0.831

Bond lengths, start to saddle to product (Å; atoms in order): C1-H11 1.09, 1.30, 3.43; O2-C3 1.43, 2.08, 3.54; C6-H11 3.05, 1.43, 1.09


C=CCC(=O)N(C)OCO → C=CCC(=O)OCONC

Reactant (Å):
C -2.261 -2.084 0.478
C -2.358 -0.852 -0.015
C -1.570 0.320 0.496
C -0.703 0.852 -0.626
O -1.174 1.478 -1.553
N 0.667 0.637 -0.548
C 1.428 0.670 -1.788
O 1.056 -0.454 0.256
C 1.745 0.037 1.391
O 2.929 0.693 1.078
H -2.847 -2.895 0.070
H -1.593 -2.312 1.297
H -3.020 -0.646 -0.847
H -0.996 0.033 1.371
H -2.247 1.135 0.757
H 2.482 0.753 -1.545
H 1.258 -0.238 -2.368
H 1.096 1.530 -2.357
H 1.998 -0.854 1.957
H 1.077 0.689 1.959
H 2.706 1.584 0.799

Transition state (Å), 1.62 eV above it:
C -2.163 -1.657 -0.113
C -2.021 -0.362 -0.394
C -1.236 0.583 0.475
C -0.092 1.168 -0.300
O -0.125 2.082 -1.066
N 1.168 0.290 -0.402
C 1.173 -0.497 -1.649
O 1.382 -0.547 0.667
C 1.452 0.615 1.984
O 1.122 1.736 1.491
H -2.745 -2.308 -0.747
H -1.701 -2.089 0.765
H -2.481 0.058 -1.281
H -0.880 0.067 1.359
H -1.844 1.436 0.770
H 2.141 -0.978 -1.735
H 0.386 -1.240 -1.574
H 0.994 0.184 -2.476
H 2.497 0.446 2.271
H 0.748 0.077 2.638
H 1.900 1.009 -0.420

Product (Å), at 0.23 eV:
C -3.078 0.127 -1.370
C -2.439 1.089 -0.708
C -1.276 0.821 0.194
C -0.138 1.789 -0.051
O -0.183 2.671 -0.859
N 1.615 -0.919 -0.178
C 2.075 -2.299 -0.116
O 2.201 -0.256 0.957
C 1.242 0.562 1.538
O 0.975 1.691 0.728
H -3.932 0.343 -1.995
H -2.760 -0.905 -1.300
H -2.758 2.119 -0.797
H -0.914 -0.198 0.061
H -1.581 0.923 1.240
H 3.154 -2.373 0.034
H 1.570 -2.806 0.703
H 1.800 -2.781 -1.053
H 1.697 0.938 2.450
H 0.334 0.004 1.750
H 2.066 -0.464 -0.965

Changing bonds at start, saddle and product (Å; atoms numbered as listed): C4-N6 1.39, 1.54, 3.23; O10-H21 0.96, 2.19, 2.95; C4-O10 4.01, 2.24, 1.36; N6-H21 2.62, 1.03, 1.02


CC1=CP(S)CCC1CO → C=C(C)C(CO)CCP=S

Reactant (Å):
C -1.703 1.831 -0.205
C -0.450 1.001 -0.228
C 0.693 1.495 -0.732
P 2.264 0.630 -0.920
S 3.403 1.580 0.591
C 1.831 -0.995 -0.171
C 0.746 -0.935 0.895
C -0.574 -0.382 0.363
C -1.226 -1.331 -0.648
O -1.469 -2.621 -0.111
H -1.552 2.794 -0.688
H -2.526 1.321 -0.707
H -2.019 2.007 0.825
H 0.691 2.513 -1.110
H 2.493 1.552 1.578
H 1.529 -1.648 -0.993
H 2.757 -1.407 0.231
H 0.572 -1.934 1.295
H 1.082 -0.309 1.724
H -1.268 -0.304 1.208
H -2.151 -0.891 -1.030
H -0.565 -1.484 -1.501
H -2.140 -2.541 0.570

Transition state (Å), 2.22 eV above it:
C -1.693 1.795 -0.276
C -0.419 1.028 -0.112
C 0.778 1.601 -0.471
P 2.414 0.630 -0.845
S 3.521 1.343 0.728
C 1.822 -1.021 -0.271
C 0.841 -0.931 0.898
C -0.504 -0.340 0.491
C -1.261 -1.278 -0.478
O -1.349 -2.599 0.011
H -1.544 2.698 -0.860
H -2.474 1.194 -0.741
H -2.060 2.079 0.713
H 0.766 2.590 -0.913
H 1.584 1.600 0.432
H 1.385 -1.559 -1.116
H 2.723 -1.551 0.034
H 0.663 -1.924 1.307
H 1.292 -0.323 1.686
H -1.130 -0.251 1.389
H -2.254 -0.879 -0.693
H -0.721 -1.344 -1.421
H -1.965 -2.616 0.746

Product (Å), at 0.87 eV:
C -0.974 1.125 -1.441
C -0.448 1.094 -0.032
C 0.069 2.193 0.530
P 2.409 0.691 -1.106
S 3.847 1.004 0.139
C 1.629 -0.910 -0.574
C 0.925 -0.866 0.785
C -0.466 -0.213 0.742
C -1.528 -1.183 0.231
O -1.615 -2.354 1.026
H -0.845 2.116 -1.872
H -0.457 0.410 -2.082
H -2.034 0.874 -1.473
H 0.133 3.126 -0.013
H 0.445 2.180 1.544
H 0.951 -1.239 -1.365
H 2.458 -1.619 -0.536
H 0.816 -1.877 1.176
H 1.563 -0.317 1.480
H -0.735 0.027 1.777
H -2.498 -0.681 0.181
H -1.288 -1.533 -0.773
H -1.940 -2.104 1.893

Bond lengths, start to saddle to product (Å; atoms in order): C3-P4 1.80, 1.94, 3.23; S5-H15 1.34, 1.98, 3.86; C3-H15 2.93, 1.21, 1.08